Calculated reactions, lowest barriers found (electronic energies, gas phase; products apart, ions in contact; closed-shell steps only; from a machine-learned potential)

reaction, reaction energy, barrier (kcal/mol)
CNC(C)(NC)OCCl>>C/N=C(\C)OCCl.CN  10.7 ± 0.6  50.3 ± 0.6
CNC(C)(NC)OCCl>>C.C/N=C(/NC)OCCl  6.2 ± 0.6  83.6 ± 0.6
CNC(C)(NC)OCCl>>C.C/N=C(\NC)OCCl  8.5 ± 0.6  85.0 ± 0.6
NC/C(=C(\N)O)C(N)(O)Cl>>NC/C(C(=[NH2+])O)=C(\N)O.[Cl-]  -13.7 ± 0.7  5.1 ± 0.7
NC/C(=C(\N)O)C(N)(O)Cl>>NC/C(=C(\[NH3+])[O-])C(N)(O)Cl  8.8 ± 0.7  32.8 ± 0.7
NC/C(=C(\N)O)C(N)(O)Cl>>N=C(Cl)/C(CN)=C(/N)O.O  10.2 ± 0.7  62.4 ± 0.7
C[C@@]12CO[C@@H](C1)NN2>>CC1(CO)CC=NN1  -7.3 ± 0.6  54.7 ± 0.6
C[C@@]12CO[C@@H](C1)NN2>>CC1(CO)C=CNN1  5.9 ± 0.6  64.2 ± 0.6
C[C@@]12CO[C@@H](C1)NN2>>C=C1COC(NN)C1  12.1 ± 0.6  76.3 ± 0.6
C[C@@]12CO[C@@H](C1)NN2>>C[C@@]12[CH-][C@@H]([NH2+]N1)OC2  65.6 ± 0.6  78.9 ± 0.6
C[C@@]12CO[C@@H](C1)NN2>>CC1(C)COC=NN1  -5.0 ± 0.6  85.4 ± 0.6
C[C@@]12CO[C@@H](C1)NN2>>C=C1COC(C)NN1  9.2 ± 0.6  94.2 ± 0.6
CCN(CC(C)OC)OC>>CC/N=C/C(C)OC.CO  -19.6 ± 0.7  54.6 ± 0.7
CCN(CC(C)OC)OC>>C/C=N/CC(C)OC.CO  -20.2 ± 0.7  80.6 ± 0.8
COCOC(C)PC>>C/C=P/C.COCO  13.3 ± 0.6  56.8 ± 0.6
COCOC(C)PC>>COC.CPC(C)=O  6.8 ± 0.6  76.3 ± 0.6
COCOC(C)PC>>C=O.COC(C)PC  17.8 ± 0.6  81.8 ± 0.6
C/C=C\SCF>>C=CC.FC=S  18.9 ± 0.4  75.9 ± 2.1
C/C=C\SCF>>CC=C=S.CF  23.6 ± 0.4  76.5 ± 2.0
C=CC(N)(F)CCC>>C=CC(=N)CCC.F  13.1 ± 0.6  41.5 ± 0.6
C=CC(N)(F)CCC>>C=C/C(F)=C/CC.N  19.8 ± 0.6  81.0 ± 0.6
C=CC(N)(F)CCC>>C=C/C(F)=C\CC.N  21.1 ± 0.6  83.1 ± 0.6
C=CC(N)(F)CCC>>NC1(F)CCCCC1  -23.4 ± 0.6  103.8 ± 0.6
C=CC(N)(F)CCC>>C=C.CCCC(=N)F  18.6 ± 0.6  105.7 ± 0.6
C=CC(N)(F)CCC>>C=CC(=N)F.CCC  16.0 ± 0.6  106.7 ± 0.6
C=C([C@@H](N)[C@@H](C)Cl)N(N)Br>>C=C(N=[NH2+])[C@@H](N)[C@@H](C)Cl.[Br-]  5.0 ± 0.7  14.9 ± 0.7
C=C([C@@H](N)[C@@H](C)Cl)N(N)Br>>C=C(C=N)N(N)Br.CCCl  20.0 ± 0.7  103.5 ± 0.7
CC1CCN(C)OC1>>C=NCCC(C)CO  -20.3 ± 0.6  62.5 ± 0.6
CC1CCN(C)OC1>>CN[C@@H]1C[C@@H](C)CO1  -29.1 ± 0.6  83.3 ± 0.6
N[C@@H]1C[C@@H]2[C@H](Br)[C@@H]21>>N[C@@H]1CC=C[C@@H]1Br  -31.2 ± 0.5  19.7 ± 0.5
N[C@@H]1C[C@@H]2[C@H](Br)[C@@H]21>>C[C@@H]1[C@H](Br)[C@@H]1C=N  -8.9 ± 0.5  90.9 ± 0.5
CNP1CCC(C)=C1C>>C=N.CC1=PCCC1C  31.6 ± 0.6  48.1 ± 0.7
CNP1CCC(C)=C1C>>CC1=CCP=C1C.CN  24.4 ± 0.6  51.7 ± 0.6
CNP1CCC(C)=C1C>>C/C=C(\C)CC/P=N/C  26.9 ± 0.6  81.0 ± 0.6
CNP1CCC(C)=C1C>>CC/C(C)=C(C)\P=N/C  27.2 ± 0.6  89.6 ± 0.6
SC1[SiH2]CCS1>>S=C[SiH2]CCS  20.9 ± 0.4  41.3 ± 0.4
SC1[SiH2]CCS1>>SC[SiH]1CCS1  -11.9 ± 0.4  62.2 ± 0.4